Loss of methanol, calculated barrier (gas phase, electronic energies; closed-shell steps only; from a machine-learned potential, ±3 kJ/mol)

barrier in kJ/mol
- CCCN(CCC)OC → CC/C=N\CCC.CO: 258
- CC[C@H](SOC)[C@H](C)N → CCC(=S)C(C)N.CO: 238
- CO/C(C)=C(\C)C(C)F → C=C=C(C)C(C)F.CO: 320
- C=C(C)[C@H](C)[C@@](C)(P)OC → C=C(C)C(C)C(C)=P.CO: 199
- CO[C@H](C)O[C@@H](O)OC → CO.COC(C)OC=O: 167
- COCCB/C=C/O → C=CB/C=C/O.CO: 229